Computed activation energies (gas phase, electronic energies; closed-shell steps only)

Reactant: N[C@@H]1NO[C@]1(Br)OO[SiH3]
Product: N[C@@H]1NO[C@](Br)(O[SiH3])O1
Barrier: 22.0 ± 0.7 kcal/mol

Reactant: N[C@@H]1NO[C@]1(Br)OO[SiH3]
Product: N/C=N/OC(=O)Br.O[SiH3]
Barrier: 22.1 ± 0.7 kcal/mol

Reactant: N[C@@H]1NO[C@]1(Br)OO[SiH3]
Product: N=CNOC(=O)Br.O[SiH3]
Barrier: 23.2 ± 2.1 kcal/mol

Reactant: N[C@@H]1NO[C@]1(Br)OO[SiH3]
Product: N[C@@H]1NO[C@]1(Br)O[SiH2]O
Barrier: 39.2 ± 0.7 kcal/mol

Reactant: N[C@@H]1NO[C@]1(Br)OO[SiH3]
Product: N=CN.O=C(Br)OO[SiH3]
Barrier: 39.6 ± 2.2 kcal/mol

Reactant: N[C@@H]1NO[C@]1(Br)OO[SiH3]
Product: N=CC(Br)(ON)OO[SiH3]
Barrier: 52.2 ± 0.6 kcal/mol

---

Reactant: CSC[SiH2]CC#N
Product: CSC[SiH2]C=C=N
Barrier: 55.7 ± 0.5 kcal/mol

Reactant: CSC[SiH2]CC#N
Product: C=C=N[SiH2]CSC
Barrier: 56.0 ± 0.5 kcal/mol

Reactant: CSC[SiH2]CC#N
Product: CS[SiH](C)CC#N
Barrier: 71.7 ± 0.5 kcal/mol

Reactant: CSC[SiH2]CC#N
Product: CS[SiH2]CCC#N
Barrier: 73.9 ± 0.5 kcal/mol

Reactant: CSC[SiH2]CC#N
Product: C.N#CC[SiH]1CS1
Barrier: 81.2 ± 2.1 kcal/mol

---

Reactant: C=CC(CC)(CBO)CCC
Product: CCCC1(CC)CCB(O)C1
Barrier: 38.2 ± 0.8 kcal/mol

Reactant: C=CC(CC)(CBO)CCC
Product: CCC[C@@]1(CC)CBO[C@H]1C
Barrier: 61.7 ± 0.8 kcal/mol

Reactant: C=CC(CC)(CBO)CCC
Product: CCC[C@]1(CC)[C@H](BO)[C@@H]1C
Barrier: 74.0 ± 2.1 kcal/mol

Reactant: C=CC(CC)(CBO)CCC
Product: CCCC1(CC)CBOCC1
Barrier: 76.5 ± 0.8 kcal/mol

---

Reactant: O=CC1=C(CO)N1
Product: [O-]/C=C1/[NH2+]C12CO2
Barrier: 34.5 ± 0.5 kcal/mol

Reactant: O=CC1=C(CO)N1
Product: O/C=C1\N\C1=C\O
Barrier: 35.7 ± 0.5 kcal/mol

Reactant: O=CC1=C(CO)N1
Product: OC1OCC2=C1N2
Barrier: 64.0 ± 0.5 kcal/mol

---

Reactant: CC(=O)C[SiH2]c1ccccc1
Product: C[C@@]12C[SiH2]C3=C[C@@H](C=C[C@@H]31)O2
Barrier: 64.1 ± 0.8 kcal/mol

Reactant: CC(=O)C[SiH2]c1ccccc1
Product: C.O=C=C[SiH2]c1ccccc1
Barrier: 90.9 ± 0.8 kcal/mol

---

Reactant: COC[Cl+]C[Si](C)(C)C
Product: C=[O+]C.CC[Si](C)(C)Cl
Barrier: 24.3 ± 0.6 kcal/mol